Calculated relative energies of isomers, kcal/mol (gas phase, electronic energies; best shapes found)

| isomer | energy |
|---|---|
| N=NC=O | 0.0 |
| C1=NNO1 | 38.5 ± 0.3 |
| C1=[NH+][N-]O1 | 56.2 ± 0.3 |
| [C-]1=[NH+]NO1 | 69.9 ± 0.3 |

| isomer | energy |
|---|---|
| C=C1OC(C=O)=NC1(O)F | 0.0 |
| C=C(OC(=N)C=O)C(=O)F | 0.2 ± 0.7 |
| O=CC1=[NH+]C/C(=C(/[O-])F)O1 | 22.7 ± 2.1 |
| C=C1OC(=C=O)NC1(O)F | 28.4 ± 0.7 |
| N=C1OC2=C(F)OC1OC2 | 60.1 ± 0.7 |

| isomer | energy |
|---|---|
| CC1(NN)N=C(N)OS1 | 0.0 |
| CC1(SO)NNC(=N)N1 | 0.7 ± 0.7 |
| CC1(NN)NC(=N)OS1 | 5.2 ± 0.6 |
| C/C(=N/N)NC(=N)OS | 11.1 ± 0.6 |

| isomer | energy |
|---|---|
| C[C@@H](C=O)C1=CC=N[C@@H]1[SiH3] | 0.0 |
| C=C(C)[C@@H]1C(=O)C=N[C@@H]1[SiH3] | 6.4 ± 0.7 |
| CC1=C2[C@@H]([SiH3])N=C[C@H]2OC1 | 18.1 ± 0.7 |
| C[C@]12CO[C@@H]3C=N[C@@]1([SiH3])[C@@H]32 | 19.3 ± 0.7 |

| isomer | energy |
|---|---|
| C/C=N/C(=N)CC | 0.0 |
| C/C=N\C(=N)CC | 1.1 ± 0.5 |
| CCN=C=NCC | 8.0 ± 0.5 |
| CCN1C(=N)C1C | 27.8 ± 0.5 |
| CCN1C/C1=N\C | 37.0 ± 0.5 |
| CCC1=NN1CC | 48.9 ± 0.5 |

| isomer | energy |
|---|---|
| CC(=O)OOC(=O)CS(C)=O | 0.0 |
| CC(=O)OO/C([O-])=C/[S+](C)O | 14.8 ± 0.8 |
| C=C1OOC(O)(CS(C)=O)O1 | 27.2 ± 0.8 |
| [CH2-][S+](O)CC(=O)OOC(C)=O | 29.3 ± 0.8 |
| C[S+]1C=C([O-])OOC(C)(O)O1 | 34.3 ± 0.8 |
| [CH2-][S+]1CC(O)(OOC(C)=O)O1 | 35.8 ± 0.8 |

| isomer | energy |
|---|---|
| C=C1N[C@@H]2O[C@](S)(S1)C(=O)S2 | 0.0 |
| C=C(N)SC(=S)C(=O)SC=O | 6.3 ± 0.8 |
| CC(=N)SC(=S)C(=O)SC=O | 6.9 ± 0.8 |
| C=C(S)NC1OC(=S)C(=O)S1 | 7.4 ± 0.8 |
| C=C1NC(O)SC(=O)C(=S)S1 | 11.7 ± 0.8 |

| isomer | energy |
|---|---|
| CCC1CCPCC1=O | 0.0 |
| CCC1CCPC=C1O | 10.1 ± 0.6 |
| CC[C@@H]1CCP2C[C@]12O | 12.8 ± 0.6 |
| CCCCCPC=C=O | 22.0 ± 0.6 |
| C=P/C=C(/O)C(C)CC | 25.6 ± 0.6 |
| C=C[C@@H](CC)[C@@H](O)C=P | 40.2 ± 0.6 |

| isomer | energy |
|---|---|
| C=C(C)CC(C)NC(=O)CCl | 0.0 |
| C[C@@H]1COC(CCl)=N[C@H](C)C1 | 11.1 ± 0.8 |
| C=C1CO[C@@H](CCl)N[C@H](C)C1 | 26.0 ± 0.8 |

| isomer | energy |
|---|---|
| CCC1(C#CCl)CN1 | 0.0 |
| CCC12CN1/C2=C/Cl | 3.4 ± 0.6 |
| CCC12[C-]=C(Cl)[NH+]1C2 | 54.1 ± 0.6 |